Computed reactions, easiest found (gas phase, electronic energies; relative to the pair in contact; products in contact; from a machine-learned potential)

reaction, barrier, reaction energy (kcal/mol)
C=[O+]C.CN(C)CS(=O)(=O)Cl>>C=O.C=[N+](C)C.COS(=O)Cl,49.1 ± 0.8,-23.1 ± 0.8
COc1ccc(CS(=O)(=O)Cl)cc1.[BH4-]>>B.COc1ccc(C)cc1.O=S([O-])Cl,20.9 ± 1.0,-21.9 ± 1.1
O=S(=O)(Cl)C[SiH3].[C-]#N>>N#CCl.O=S([O-])C[SiH3],3.5 ± 0.6,-10.3 ± 0.6
C=C[O-].CCS(=O)(=O)Cl>>C=CO.CC=S(=O)([O-])Cl,3.2 ± 0.6,-2.4 ± 0.6
C=C[O-].CCS(=O)(=O)Cl>>C=COS(=O)(=O)CC.[Cl-],7.0 ± 0.6,-22.3 ± 0.6
C=C[O-].CCS(=O)(=O)Cl>>C=COCC.O=S([O-])Cl,16.0 ± 0.6,-33.0 ± 0.6
C=C[O-].CCS(=O)(=O)Cl>>C=C.C=CO.O=S([O-])Cl,20.6 ± 0.6,-18.8 ± 0.6
CC#[O+].CS(=O)(=O)Cl>>C/C(Cl)=[O+]/S(C)(=O)=O,26.7 ± 0.6,+10.2 ± 0.6
CC#[O+].CS(=O)(=O)Cl>>C=C=O.CS(=O)(=[OH+])Cl,33.2 ± 0.6,+25.2 ± 0.6
CC#[O+].CS(=O)(=O)Cl>>C/[O+]=C(/C)OS(=O)Cl,61.9 ± 0.6,+3.0 ± 0.6
C#CCS(=O)(=O)Cl.[CH2-]C#N>>C#CC=S(=O)([O-])Cl.C=C=N,9.1 ± 0.7,-4.2 ± 0.7
C#CCS(=O)(=O)Cl.[CH2-]C#N>>C#CCS(=O)(=O)N=C=C.[Cl-],10.8 ± 0.7,-14.5 ± 0.7
C#CCCS(=O)(=O)Cl.[Cl-]>>C#CCCCl.O=S([O-])Cl,19.9 ± 0.6,-12.1 ± 0.6
C#CCCS(=O)(=O)Cl.[Cl-]>>C#CCC=S(=O)=O.Cl.[Cl-],26.2 ± 0.6,+19.1 ± 0.6
C#CCCS(=O)(=O)Cl.[Cl-]>>O=S1(=O)CC/C1=C\Cl.[Cl-],33.5 ± 0.7,-7.2 ± 0.6
C#CCCS(=O)(=O)Cl.[Cl-]>>O=S(=O)(Cl)CC/[C-]=C/Cl,40.0 ± 0.6,+35.4 ± 0.6
C#CCCS(=O)(=O)Cl.[Cl-]>>C#CCCl.C=S(=O)([O-])Cl,55.3 ± 0.6,+36.2 ± 0.6
C#CCCS(=O)(=O)Cl.[Cl-]>>C#CC[CH2-].O=S(=O)(Cl)Cl,61.2 ± 2.1,+53.0 ± 2.1
C=[O+]C.O=C(O)CS(=O)(=O)Cl>>COC/[O+]=C(\O)CS(=O)(=O)Cl,33.5 ± 0.8,-9.9 ± 0.8
C=[O+]C.O=C(O)CS(=O)(=O)Cl>>C=O.COC(=[OH+])CS(=O)(=O)Cl,45.9 ± 0.8,+0.4 ± 0.8
C=[O+]C.O=C(O)CS(=O)(=O)Cl>>C=O.C[O+]=S(=O)(Cl)CC(=O)O,47.6 ± 0.8,+7.4 ± 0.8
C=[O+]C.O=C(O)CS(=O)(=O)Cl>>C=[OH+].COC(=O)CS(=O)(=O)Cl,53.2 ± 0.8,+4.2 ± 0.8